Calculated reactions and barriers (gas phase, no zero-point energy; reactants and products apart; closed-shell steps only; machine-learned potential)

reactant: FC1=C[CH:1]([Cl:2])S[CH2:3]1
product: Fc1c[cH:1]s[cH:3]1.[ClH:2]
bonds: broken C1-Cl2, C3-H4; formed Cl2-H4
reaction energy: -1.6 ± 0.5 kcal/mol
barrier: 33.8 ± 0.5 kcal/mol

reactant: FC1=C[CH:1]([Cl:2])[S:3]C1
product: FC1=C[CH-:1][S+:3]([Cl:2])C1
bonds: broken C1-Cl2; formed Cl2-S3
reaction energy: +25.6 ± 0.5 kcal/mol
barrier: 35.8 ± 0.5 kcal/mol

reactant: F[C:1]1=[CH:2][CH:3]([Cl:4])SC1
product: F[C@@:1]12CS[C@@H:3]1[C@@H:2]2[Cl:4]
bonds: broken C3-Cl4; formed C1-C3, C2-Cl4
reaction energy: +29.3 ± 0.5 kcal/mol
barrier: 48.2 ± 0.6 kcal/mol

reactant: F[C:1]1=C[CH:2](Cl)[S:3]C1
product: F[C:1]1(/C=[CH:2]/Cl)C[S:3]1
bonds: broken C2-S3; formed C1-S3
reaction energy: +17.6 ± 0.5 kcal/mol
barrier: 54.8 ± 0.5 kcal/mol

reactant: FC1=[CH:1][CH:2]([Cl:3])[S:4][CH2:5]1
product: FC([CH:1]([CH:2]=[S:4])[Cl:3])=[CH2:5]
bonds: broken C2-Cl3, S4-C5; formed C1-Cl3
reaction energy: +19.4 ± 0.5 kcal/mol
barrier: 66.4 ± 2.1 kcal/mol

reactant: C=C(C#[N+][BH-:1]1C(O)[N:3]=N[CH2:2]1)CO
product: C=C(C#[N+][BH-:1]1C(O)[N:3]1N=[CH2:2])CO
bonds: broken B1-C2; formed B1-N3
reaction energy: +16.9 ± 0.8 kcal/mol
barrier: 58.0 ± 2.2 kcal/mol

reactant: CC(=O)NCC(=[O:1])[NH:2]O
product: CC(=O)NC/C([OH:1])=[N:2]/O
bonds: broken N2-H3; formed O1-H3
reaction energy: +4.7 ± 0.6 kcal/mol
barrier: 39.2 ± 0.6 kcal/mol

reactant: C[C:3](NCC(=[O:1])[NH:2]O)=[O:4]
product: C[C:3]1([OH:4])NC/C(=[N:2]/O)[O:1]1
bonds: broken N2-H5; formed O1-C3, O4-H5
reaction energy: +20.0 ± 0.6 kcal/mol
barrier: 42.8 ± 0.7 kcal/mol

reactant: CC([NH:3]C[C:1](NO)=[O:2])=[O:4]
product: CC1=[N:3]C[C:1](NO)([OH:2])[O:4]1
bonds: broken N3-H5; formed C1-O4, O2-H5
reaction energy: +16.9 ± 0.6 kcal/mol
barrier: 44.9 ± 0.6 kcal/mol

reactant: O=C(CNC([CH3:1])=[O:2])NO
product: O=C(CNC(=[CH2:1])[OH:2])NO
bonds: broken C1-H3; formed O2-H3
reaction energy: +27.2 ± 0.6 kcal/mol
barrier: 68.5 ± 0.6 kcal/mol

reactant: O=C(C[NH:1][C:2](=O)[CH3:3])NO
product: O=C(C[N:1]=[C:2]=O)NO.[CH4:3]
bonds: broken N1-H4, C2-C3; formed C3-H4
reaction energy: +19.6 ± 0.6 kcal/mol
barrier: 89.2 ± 0.6 kcal/mol

reactant: COCC(=[NH:1])[OH:2].CS/[N:3]=[CH:4]\N
product: COCC([NH:1][CH:4](N)[NH:3]SC)=[O:2]
bonds: broken O2-H5; formed N1-C4, H5-N3
reaction energy: -18.4 ± 0.8 kcal/mol
barrier: 8.3 ± 0.8 kcal/mol

reactant: O=C(C[CH:1]1[CH2:2][CH2:3][CH2:4]1)NO
product: O=C(C[CH:1]=[CH2:2])NO.[CH2:3]=[CH2:4]
bonds: broken C1-C4, C2-C3
reaction energy: +22.9 ± 0.6 kcal/mol
barrier: 68.4 ± 2.1 kcal/mol

reactant: O=[C:2]([CH2:1]C1CCC1)[NH:3][OH:4]
product: O=[C:2]=[N:3][CH2:1]C1CCC1.[OH2:4]
bonds: broken C1-C2, N3-O4, N3-H5; formed C1-N3, O4-H5
reaction energy: -24.6 ± 0.6 kcal/mol
barrier: 93.4 ± 0.6 kcal/mol

reactant: C=C(O)C[N:1]1[O:2][CH:3]1C
product: C=C(O)C[NH:1][C:3](C)=[O:2]
bonds: broken N1-O2, C3-H4; formed N1-H4
reaction energy: -69.7 ± 0.6 kcal/mol
barrier: 38.2 ± 2.1 kcal/mol

reactant: C=C(O)[CH2:1][N:2]1C(C)[O:3]1
product: C=C(O)/[CH:1]=[N:2]/C(C)[OH:3]
bonds: broken C1-H4, N2-O3; formed O3-H4
reaction energy: -49.2 ± 0.6 kcal/mol
barrier: 44.6 ± 2.1 kcal/mol

reactant: C=C(O)C[N:1]1[O:2][CH:3]1[CH3:4]
product: C=C(O)C[N:1]([CH:3]=[O:2])[CH3:4]
bonds: broken N1-O2, C3-C4; formed N1-C4
reaction energy: -55.5 ± 0.6 kcal/mol
barrier: 46.0 ± 2.1 kcal/mol

reactant: C=C(O)[CH2:1][N:2]1[O:3][CH:4]1C
product: C=C(O)[CH:1]=[NH:2].C[CH:4]=[O:3]
bonds: broken C1-H5, N2-O3, N2-C4; formed N2-H5
reaction energy: -35.5 ± 0.6 kcal/mol
barrier: 58.6 ± 0.6 kcal/mol

reactant: C=C(O)CN1[O:1][CH:2]1[CH3:3]
product: C=C(O)CN([OH:1])[CH:2]=[CH2:3]
bonds: broken O1-C2, C3-H4; formed O1-H4
reaction energy: -2.0 ± 0.6 kcal/mol
barrier: 65.4 ± 0.6 kcal/mol

reactant: CC(/N=[N:3]/C(N)(O)[C:2]#[CH:1])=[CH2:4]
product: CC1=N[N:3]2C(N)(O)[C:2]2=[CH:1][CH2:4]1
bonds: formed C1-C4, C2-N3
reaction energy: -15.3 ± 0.7 kcal/mol
barrier: 36.1 ± 0.7 kcal/mol

reactant: C#C[C:1](/N=N/C(=C)C)([NH2:2])[OH:3]
product: C#C[C:1](/N=N/C(=C)C)=[O:3].[NH3:2]
bonds: broken C1-N2, O3-H4; formed N2-H4
reaction energy: +10.4 ± 0.7 kcal/mol
barrier: 46.5 ± 0.7 kcal/mol

reactant: C#C[C:1](/N=N/C(=C)C)([NH2:2])[OH:3]
product: C#C[C:1](/N=N/C(=C)C)=[NH:2].[OH2:3]
bonds: broken C1-O3, N2-H4; formed O3-H4
reaction energy: +11.1 ± 0.7 kcal/mol
barrier: 63.1 ± 0.7 kcal/mol

reactant: C=C(C)/N=N/C(N)([C:2]#[CH:1])[OH:3]
product: C=C(C)/N=N/C1(N)[C:2](=[CH2:1])[O:3]1
bonds: broken O3-H4; formed C1-H4, C2-O3
reaction energy: +1.2 ± 0.7 kcal/mol
barrier: 74.3 ± 0.7 kcal/mol

reactant: CO[C:1]1(C)C=C(C)[CH2:2]1
product: CO/[C:1](C)=C/C(C)=[CH2:2]
bonds: broken C1-C2
reaction energy: -9.9 ± 0.3 kcal/mol
barrier: 30.5 ± 0.3 kcal/mol

reactant: C[C:3]1([O:2][CH3:1])C=[C:4](C)C1
product: C[C:3]1=C[CH:4](C)C1.[CH2:1]=[O:2]
bonds: broken C1-H5, O2-C3; formed C4-H5
reaction energy: +13.3 ± 0.3 kcal/mol
barrier: 49.1 ± 0.3 kcal/mol

reactant: CC1=C[C:2]([O:1]C)([CH3:3])C1
product: CC1=C[C:2](=[CH2:3])C1.C[OH:1]
bonds: broken O1-C2, C3-H4; formed O1-H4
reaction energy: +18.7 ± 0.3 kcal/mol
barrier: 68.9 ± 0.3 kcal/mol

reactant: COC1(C)C=[C:1]([CH3:2])[CH2:3]1
product: COC(C)(C=[C:1]=[CH2:2])[CH3:3]
bonds: broken C1-C3, C2-H4; formed C3-H4
reaction energy: +7.0 ± 0.3 kcal/mol
barrier: 82.6 ± 2.0 kcal/mol